Isomers by computed energy, kcal/mol (gas phase, electronic energies; best shapes found; from a machine-learned potential, ±0.6 kcal/mol)

| isomer | energy |
|---|---|
| C=C1CC(SC)=C1CN | 0 |
| C#C/C(CN)=C(\C)SC | 7 |
| C=C=C(CN)C(=C)SC | 10 |
| C#C[C-](CN)C(=C)[SH+]C | 71 |

| isomer | energy |
|---|---|
| CCC[C@@H]1[C@H](C=O)CC[C@@H]1F | 0 |
| C[C@H]1C/C(=C\O)[C@H]([C@H](C)F)C1 | 4 |
| C=C(C=O)[C@@H](CCC)[C@H](C)F | 11 |
| CCC/C(=C1/C[C@@H]1O)[C@H](C)F | 43 |

| isomer | energy |
|---|---|
| C=C1COCC(=O)C1 | 0 |
| C=C(C)CC(=O)C=O | 1 |
| C=C1COCC1C=O | 6 |

| isomer | energy |
|---|---|
| C=C(CS)/C(N)=N/C | 0 |
| C=C(CS)C(=N)NC | 2 |
| C=C1CSC1(N)NC | 12 |

| isomer | energy |
|---|---|
| CC(C)/C=C1/SC1(C)C | 0 |
| CC(C)=C=C(S)C(C)C | 8 |
| CC(C)C#CC(C)(C)S | 11 |
| CC(C)C1=C(S)C1(C)C | 24 |

| isomer | energy |
|---|---|
| CC1=NC2CNCN12 | 0 |
| CC12CNCN1C=N2 | 3 |
| C=NC/N=C(/C)N=C | 12 |
| C=NC/N=C(\C)N=C | 12 |
| C=NCN1CN=C1C | 18 |
| CN1CN2C=NC12C | 30 |